Computed reactions, easiest found (gas phase, no zero-point energy; products apart; closed-shell steps only)

reaction, barrier, reaction energy (kcal/mol)
C/C=C(\C)C(O)(Br)C(C)=S>>Br.C/C=C(\C)C(=O)C(C)=S  22 ± 1  9 ± 1
C/C=C(\C)C(O)(Br)C(C)=S>>CC[C@]1(C)O[C@]1(Br)C(C)=S  67 ± 1  12 ± 1
C/C=C(\C)C(O)(Br)C(C)=S>>C=C/C(C)=C(/Br)C(C)=S.O  91 ± 1  17 ± 1
C#C[C@](C)(CN)[C@H](N)O>>C=C=C(C)C(N)O.C=N  52 ± 1  22 ± 1
C#C[C@](C)(CN)[C@H](N)O>>C=C=C(C)CN.N=CO  53 ± 1  11 ± 1
C#C[C@](C)(CN)[C@H](N)O>>C#CC(C)(C=N)CN.O  57 ± 1  15 ± 1
C#C[C@](C)(CN)[C@H](N)O>>C#CC(C)CN.NC=O  74 ± 1  1 ± 1
C#C[C@](C)(CN)[C@H](N)O>>C=C1O[C@@H](N)[C@@]1(C)CN  74 ± 1  -14 ± 1
C#C[C@](C)(CN)[C@H](N)O>>C[C@]1(CN)C=CO[C@H]1N  79 ± 1  -26 ± 1
C/C(CCN)=C(\Cl)C(C)S>>C[C@H](CCN)[C@]1(Cl)S[C@H]1C  58 ± 2  -2 ± 1
C/C(CCN)=C(\Cl)C(C)S>>C[C@H]1S[C@@]1(Cl)[C@H](C)CCN  59 ± 2  -1 ± 1
C/C(CCN)=C(\Cl)C(C)S>>C=C/C(C)=C(/Cl)C(C)S.N  71 ± 1  12 ± 1